Calculated reaction energies (electronic energies, gas phase; from a machine-learned potential, ±0.016 eV)

reactant: CCC1=C(C(C)=O)[CH2:1][CH2:2]1
product: CCC(C(C(C)=O)=[CH2:1])=[CH2:2]
bonds: broken C1–C2
reaction energy: -0.11 eV

reactant: CC(C1=[C:2](C[CH3:1])CC1)=[O:3]
product: C/C(=C1\CC[C:2]12C[CH2:1]2)[OH:3]
bonds: broken C1–H4; formed C1–C2, O3–H4
reaction energy: 0.92 eV

reactant: CCC1=C(C([CH3:1])=[O:2])CC1
product: CCC1=C(C(=[CH2:1])[OH:2])CC1
bonds: broken C1–H3; formed O2–H3
reaction energy: 0.45 eV

reactant: CCC1=C(C(C)=[O:1])C[CH2:2]1
product: CCC1=[CH:2]C/C1=C(\C)[OH:1]
bonds: broken C2–H3; formed O1–H3
reaction energy: 0.54 eV